Computed reactant, transition state and product (electronic energies, gas phase; from a machine-learned potential, ±3 kJ/mol)

C[N+](C)=CC(N)[N+](=O)[O-] → C/N=C/C([NH2+]C)[N+](=O)[O-] ([1,4] shift of a group)

19
reactant, positions in Å
C 0.7 1.0 0.5
C -0.1 -0.2 0.6
N -0.7 -0.7 -0.4
C -0.7 -0.2 -1.8
C -1.6 -1.9 -0.2
N 1.9 0.8 -0.2
H 0.2 1.9 0.1
H -0.2 -0.7 1.5
H -1.7 0.1 -2.1
H -0.1 0.7 -1.8
H -0.3 -0.9 -2.4
H -1.2 -2.7 -0.9
H -2.6 -1.7 -0.5
H -1.5 -2.2 0.8
H 2.5 0.1 0.2
H 2.4 1.6 -0.4
O -0.1 1.5 2.6
N 0.9 1.5 2.0
O 2.0 1.9 2.3

19
transition state, 258 kJ/mol above the reactant
C 0.1 1.3 0.6
C -0.8 0.1 0.7
N -0.7 -0.8 -0.2
C 0.7 -0.4 -1.8
C -1.4 -2.0 -0.3
N 1.1 1.1 -0.4
H -0.5 2.2 0.4
H -1.6 0.1 1.5
H -0.2 -0.0 -2.4
H 1.6 -0.1 -2.1
H 0.7 -1.5 -1.7
H -1.2 -2.5 -1.2
H -2.5 -1.8 -0.2
H -1.1 -2.7 0.6
H 1.9 0.8 0.1
H 1.3 1.9 -0.9
O -0.1 1.8 2.9
N 0.7 1.5 2.0
O 1.9 1.2 2.1

19
product, +11 kJ/mol relative to the reactant
C -0.3 0.9 0.2
C -0.9 -0.4 0.6
N -0.3 -1.5 0.2
C 0.9 1.2 -2.0
C -0.8 -2.8 0.6
N 0.9 0.6 -0.6
H -1.0 1.5 -0.4
H -1.8 -0.4 1.2
H 0.9 2.2 -1.9
H 1.9 0.9 -2.4
H 0.1 0.7 -2.5
H -1.0 -3.3 -0.3
H -1.8 -2.7 1.2
H -0.1 -3.3 1.2
H 1.0 -0.4 -0.6
H 1.7 1.0 -0.0
O -0.9 2.0 2.1
N 0.1 1.7 1.4
O 1.3 2.0 1.6

Bond lengths, start to saddle to product (Å; atoms in order): N3–C4 1.47, 2.15, 3.66; C4–N6 3.20, 2.15, 1.49


C=C(C)C(S)(Cl)SC → C=C(C)C(=S)SC.Cl (loss of hydrogen chloride)

17
reactant, positions in Å
C -0.3 0.4 -1.7
C -0.2 0.8 -0.4
C -0.9 2.0 0.2
C 0.8 0.1 0.5
S 2.3 1.1 0.7
Cl -0.0 -0.1 2.2
S 1.4 -1.5 -0.0
C -0.1 -2.5 0.0
H 0.2 -0.4 -2.1
H -0.9 1.0 -2.3
H -0.2 2.6 0.7
H -1.7 1.7 0.8
H -1.3 2.6 -0.6
H 2.8 0.4 1.7
H -0.9 -2.1 -0.6
H -0.5 -2.5 1.1
H 0.1 -3.5 -0.3

17
transition state, 119 kJ/mol above the reactant
C -0.3 0.5 -1.8
C -0.1 0.8 -0.6
C -0.8 1.9 0.2
C 1.1 0.1 0.1
S 2.3 1.1 0.8
Cl 0.2 -0.4 2.7
S 1.4 -1.5 -0.0
C -0.2 -2.3 -0.0
H 0.2 -0.3 -2.4
H -1.1 1.0 -2.4
H -0.1 2.7 0.5
H -1.2 1.4 1.1
H -1.6 2.3 -0.4
H 2.0 0.4 2.0
H -0.8 -2.0 -0.8
H -0.6 -2.1 1.0
H 0.1 -3.4 -0.1

17
product, +3 kJ/mol relative to the reactant
C -0.4 0.6 -1.9
C -0.0 0.8 -0.6
C -0.8 1.8 0.3
C 1.2 0.2 -0.0
S 2.4 1.2 0.6
Cl 0.6 -0.6 3.5
S 1.5 -1.5 -0.1
C -0.2 -2.2 -0.3
H 0.2 -0.1 -2.5
H -1.2 1.0 -2.3
H -0.1 2.6 0.5
H -1.1 1.3 1.2
H -1.7 2.2 -0.2
H 1.5 -0.1 2.7
H -0.5 -2.1 -1.4
H -0.9 -1.8 0.3
H -0.0 -3.3 -0.1

Changing bonds at start, saddle and product (Å; atoms numbered as listed): C4–Cl6 1.82, 2.82, 3.66; S5–H14 1.34, 1.39, 2.57; Cl6–H14 2.91, 2.10, 1.28


C/C(Br)=C1\C(N)CCN1C → C=C(Br)C1=CCCN1C.N (loss of ammonia)

23
reactant, positions in Å
C -2.5 0.5 1.0
C -1.6 -0.5 0.4
Br -2.5 -2.2 0.1
C -0.3 -0.2 0.0
C 0.3 1.2 0.1
N -0.6 2.2 -0.6
C 1.7 1.0 -0.5
C 2.0 -0.5 -0.3
N 0.7 -1.1 -0.5
C 0.7 -2.5 -0.1
H -2.0 1.5 1.2
H -2.9 0.1 1.9
H -3.4 0.7 0.3
H 0.4 1.5 1.1
H -0.7 1.9 -1.5
H -0.1 3.1 -0.6
H 1.6 1.2 -1.6
H 2.4 1.7 -0.1
H 2.7 -0.9 -1.0
H 2.3 -0.6 0.7
H 1.7 -2.9 -0.4
H -0.1 -3.1 -0.6
H 0.6 -2.7 1.0

23
transition state, 251 kJ/mol above the reactant
C -2.5 0.5 1.2
C -1.6 -0.4 0.5
Br -2.6 -1.9 -0.4
C -0.3 -0.3 0.3
C 0.3 1.0 0.3
N -0.7 1.9 -0.8
C 1.7 1.0 -0.3
C 1.9 -0.5 -0.3
N 0.6 -1.2 -0.5
C 0.7 -2.5 0.0
H -1.7 1.7 -0.4
H -2.0 1.2 1.9
H -3.5 0.3 1.2
H 0.2 1.7 1.2
H -0.6 1.5 -1.7
H -0.6 2.9 -0.8
H 1.6 1.3 -1.4
H 2.4 1.5 0.2
H 2.6 -0.9 -1.1
H 2.4 -0.8 0.7
H 1.5 -3.1 -0.6
H -0.2 -3.1 -0.1
H 1.0 -2.6 1.1

23
product, +45 kJ/mol relative to the reactant
C -2.0 -0.0 1.6
C -1.4 -0.4 0.5
Br -2.4 -1.3 -0.9
C 0.0 -0.2 0.2
C 0.7 1.0 0.2
N -2.0 2.7 -1.2
C 2.1 0.8 -0.3
C 2.2 -0.7 -0.2
N 0.9 -1.3 -0.3
C 0.7 -2.5 0.3
H -2.7 2.0 -0.7
H -1.4 0.4 2.4
H -3.1 -0.2 1.7
H 0.2 1.9 0.4
H -1.4 2.1 -1.7
H -2.5 3.2 -1.9
H 2.1 1.1 -1.4
H 2.8 1.3 0.2
H 2.9 -1.2 -1.0
H 2.6 -1.0 0.8
H 1.4 -3.3 -0.2
H -0.3 -2.9 0.3
H 1.0 -2.5 1.4

Bond lengths, start to saddle to product (Å; atoms in order): C1–H11 1.09, 2.11, 3.21; C5–N6 1.46, 1.71, 3.44; N6–H11 2.40, 1.04, 1.01